Lowest calculated barriers found (gas phase, electronic energies; relative to the pair in contact; products in contact)

{"reactant": "CS(=O)(=O)c1ccco1.[Br-]", "reactions_kcal_mol": [{"product": "CBr.O=S([O-])c1ccco1", "barrier": 35.5, "reaction_energy": 24.8, "error": 0.9, "type": "substitution at carbon"}, {"product": "Brc1ccco1.CS(=O)[O-]", "barrier": 52.5, "reaction_energy": 27.9, "error": 1.1, "type": "substitution at carbon"}, {"product": "CS(=O)(=O)/C([O-])=C/C=C\\Br", "barrier": 60.4, "reaction_energy": 17.7, "error": 0.8}, {"product": "CS(=O)([O-])=C=CC(Br)C=O", "barrier": 73.3, "reaction_energy": 47.1, "error": 2.1}]}


{"reactant": "CC(C)c1ccco1.[Br-]", "reactions_kcal_mol": [{"product": "CC(C)/C([O-])=C/C=C/Br", "barrier": 50.2, "reaction_energy": 31.3, "error": 0.7}, {"product": "CC(C)/C(Br)=C\\C=C/[O-]", "barrier": 58.3, "reaction_energy": 33.5, "error": 0.7}, {"product": "Br.CC(C)C#C/C=C\\[O-]", "barrier": 66.9, "reaction_energy": 59.1, "error": 0.6}, {"product": "CC(C)Br.[c-]1ccco1", "barrier": 79.5, "reaction_energy": 71.2, "error": 0.7, "type": "substitution at carbon"}, {"product": "CBr.C[CH-]c1ccco1", "barrier": 90.1, "reaction_energy": 70.2, "error": 2.2, "type": "substitution at carbon"}]}


{"reactant": "Oc1ccco1.[Br-]", "reactions_kcal_mol": [{"product": "[O-]/C(O)=C\\C=C\\Br", "barrier": 39.6, "reaction_energy": 14.2, "error": 0.6}, {"product": "[O-]/C(Br)=C\\C=C/O", "barrier": 57.8, "reaction_energy": 8.3, "error": 0.5}]}


{"reactant": "Nc1ccco1.[Br-]", "reactions_kcal_mol": [{"product": "N/C([O-])=C/C=C/Br", "barrier": 43.5, "reaction_energy": 21.6, "error": 0.6}, {"product": "C=C=CC(N)=O.[Br-]", "barrier": 58.7, "reaction_energy": 9.7, "error": 0.5}]}